Calculated reactions, lowest barriers found (gas phase, electronic energies; products in contact; machine-learned potential, ±1.8 kJ/mol)

**C=C(C)C(Cl)C[S-]**
  C=C(C)C1CS1.[Cl-]   reaction energy -50 kJ/mol; activation energy 14 kJ/mol  (loss of chloride)
  CC1=CCSC1.[Cl-]   reaction energy -108 kJ/mol; activation energy 105 kJ/mol  (loss of chloride)
  C=C(C)C(=C)Cl.[SH-]   reaction energy 59 kJ/mol; activation energy 169 kJ/mol
  [CH2-]/C(C)=C(/Cl)CS   reaction energy 110 kJ/mol; activation energy 177 kJ/mol  ([1,3] hydrogen shift)


**FC(Cl)C[S-]**
  FC1CS1.[Cl-]   reaction energy -28 kJ/mol; activation energy 35 kJ/mol  (loss of chloride)
  ClC1CS1.[F-]   reaction energy 74 kJ/mol; activation energy 129 kJ/mol  (loss of fluoride)
  FCC=S.[Cl-]   reaction energy -35 kJ/mol; activation energy 169 kJ/mol  (loss of chloride)
  F[C-](Cl)CS   reaction energy 159 kJ/mol; activation energy 186 kJ/mol  ([1,3] hydrogen shift)